Calculated reaction energies (electronic energies, gas phase; reactants and products apart; ±3 kJ/mol)

reactant: CC1([C:6]#[CH:5])CO1.O[CH2:1][C:2]12O[S+:4]1[CH-:3]2
product: C[C@]1([C:6]([C@H:3]2/[C:2](=[CH:1]/O)O[S:4]2)=[CH2:5])CO1
bonds: broken C1-H7, C2-S4; formed C3-C6, H7-C5
reaction energy: -170 kJ/mol

reactant: CC1([C:3]#[CH:2])CO1.[CH-]1[S+]2OC12C[OH:1]
product: C[C@]1([C:3]([O:1]C[C@@]23[CH-][S+]2O3)=[CH2:2])CO1
bonds: broken O1-H4; formed O1-C3, H4-C2
reaction energy: -134 kJ/mol

reactant: CC1([C:3]#[CH:2])CO1.[CH-]1[S+]2OC12C[OH:1]
product: CC1([C:3]([O:1]CC23[CH-][S+]2O3)=[CH2:2])CO1
bonds: broken O1-H4; formed O1-C3, H4-C2
reaction energy: -145 kJ/mol


reactant: CC[C:1](/C(C)=C/OC)([Cl:2])[CH:3]=O
product: CC[C:1](/C(C)=C/OC)=[C:3]=O.[ClH:2]
bonds: broken C1-Cl2, C3-H4; formed Cl2-H4
reaction energy: 68 kJ/mol

reactant: CCC(Cl)(/C([CH3:3])=[CH:4]/OC)[CH:1]=[O:2]
product: CC[C@@]1(Cl)C(=[CH2:3])[C@H:4](OC)[C@@H:1]1[OH:2]
bonds: broken C3-H5; formed C1-C4, O2-H5
reaction energy: 56 kJ/mol

reactant: CO/[CH:4]=C(\C)[C:3](Cl)(C=O)[CH2:2][CH3:1]
product: CO[CH2:4]/C(C)=[C:3](/Cl)C=O.[CH2:1]=[CH2:2]
bonds: broken C1-H5, C2-C3; formed C4-H5
reaction energy: 123 kJ/mol

reactant: CCC(Cl)(/C([CH3:3])=[CH:4]/OC)[CH:1]=[O:2]
product: CC[C@@]1(Cl)C(=[CH2:3])[C@@H:4](OC)[C@H:1]1[OH:2]
bonds: broken C3-H5; formed C1-C4, O2-H5
reaction energy: 52 kJ/mol

reactant: CCC(Cl)(C=O)/[C:1](C)=C/[O:2][CH3:3]
product: CCC(Cl)(C=O)[C:1](C)(C=[O:2])[CH3:3]
bonds: broken O2-C3; formed C1-C3
reaction energy: -63 kJ/mol


reactant: C[C:3](F)(/N=[C:4](\C)Cl)[S:2][CH3:1]
product: C/[C:3](F)=N/[CH:4](C)Cl.[CH2:1]=[S:2]
bonds: broken C1-H5, S2-C3; formed C4-H5
reaction energy: 92 kJ/mol

reactant: CS[C:1](C)(/N=C(/Cl)[CH3:3])[F:2]
product: CS/[C:1](C)=N\C(Cl)=[CH2:3].[FH:2]
bonds: broken C1-F2, C3-H4; formed F2-H4
reaction energy: 61 kJ/mol

reactant: C[S:1][C:2](C)(F)/N=C(/Cl)[CH3:3]
product: C/[C:2](F)=N/C(Cl)=[CH2:3].C[SH:1]
bonds: broken S1-C2, C3-H4; formed S1-H4
reaction energy: 88 kJ/mol

reactant: CS[C:1](/N=C(\C)Cl)([CH3:2])[F:3]
product: CS[C:1](/N=C(\C)Cl)=[CH2:2].[FH:3]
bonds: broken C1-F3, C2-H4; formed F3-H4
reaction energy: 62 kJ/mol


reactant: CC[C:1](F)([OH:2])[Cl:3].O=C=[C:5]=C(F)[NH2:4]
product: CC[C:1](F)=[O:2].O=C=[CH:5]C(F)=[NH:4].[ClH:3]
bonds: broken C1-Cl3, O2-H6, N4-H7; formed Cl3-H7, H6-C5
reaction energy: -49 kJ/mol

reactant: CC[C:1](F)([OH:2])[Cl:3].N[C:4](F)=[C:5]=C=O
product: CC[C:1](F)=[O:2].N[C:4](F)([Cl:3])[CH:5]=C=O
bonds: broken C1-Cl3, O2-H6; formed Cl3-C4, H6-C5
reaction energy: -76 kJ/mol